Loss of formic acid, calculated (gas phase, electronic energies; products apart; closed-shell steps only; machine-learned potential)

(barrier, reaction energy; kcal/mol)
CC(N)(OC=O)OCN → CC(=N)OCN.O=CO: 10 ± 1, 3 ± 1
N#CC(O)OC=O → N#CC=O.O=CO: 23 ± 1, 12 ± 1
CC(ON)OC=O → C=CON.O=CO: 41 ± 1, 22 ± 1
C=C/C(=N\S)C(C)OC=O → C=CC(C=C)=NS.O=CO: 50 ± 1, 15 ± 1
C=C(S)C(O)O → C=CS.O=CO: 79 ± 1, 3 ± 1
C=CC(CC(=O)O)S/C=C/O → C=CC(=C)S/C=C/O.O=CO: 85 ± 1, 26 ± 1
C=C=NC(C)C(O)O → C=C=NCC.O=CO: 87 ± 1, 5 ± 1
CC(F)(Cl)COCO → CC(C)(F)Cl.O=CO: 88 ± 2, -14 ± 1